Easiest reactions found, calculated (gas phase, no zero-point energy; machine-learned potential, ±0.6 kcal/mol)

Reactions of CCC(=O)C(P)=C(C)C
→ C=C(C)/C(P)=C(\O)CC: barrier 32.0 kcal/mol   energy change 6.8 kcal/mol  ([1,5] hydrogen shift)
→ C/C=C(/O)C(P)=C(C)C: barrier 69.3 kcal/mol   energy change 10.8 kcal/mol  ([1,3] hydrogen shift)